C=NCS(C)=O with 5 partners: lowest computed barriers found (gas phase, no zero-point energy; relative to separate molecules; ±0.7 kcal/mol)

| partner | products | barrier (kcal/mol) | reaction energy (kcal/mol) |
|---|---|---|---|
| formonitrile oxide | CS(=O)CN1C=NOC1 | 13.6 | -38.8 |
| phosphaethene | CPC/N=C\S(C)=O | 17.8 | -24.5 |
| cyclopentadiene | CS(=O)C/N=C/C1C=CCC1 | 37.8 | -24.3 |
| methyl vinyl ether | COCCC/N=C/S(C)=O | 30.2 | -20.7 |
| imidazole | CS(=O)/C=N/CC1CN=CN1 | 40.4 | -2.9 |